[4+2] cycloaddition, calculated (gas phase, no zero-point energy; relative to separate molecules; from a machine-learned potential)

barrier, reaction energy in kJ/mol
C1=C2CN2CC1.C=NC1=CC1 | C1C2=NC[C@]34CN3CC[C@@H]4[C@@H]12 | 36 ± 3 | -345 ± 3
Cl/C=C1\CCS1.O=C1CC=C1Br | Cl[C@H]1[C@H]2CC(=C2Br)O[C@@]12CCS2 | 169 ± 4 | 128 ± 4
C/C(=C\Cl)CF.C=C=NC#CC | C=C1N=C=C(C)[C@H](Cl)[C@@]1(C)CF | 106 ± 4 | -123 ± 4
C1=COPC=C1.NO[C]C1=CC1 | NO[C][C@]12C[C@H]1[C@@H]1C=C[C@H]2PO1 | 49 ± 4 | -246 ± 4
C=CC(=O)O.CCC(F)C=O | CC[C@H](F)[C@H]1OCC=C(O)O1 | 116 ± 3 | 8 ± 3
C=C=C/C=C/C.CC(CN)N=S | C=C1C=C[C@H](C)SN1[C@@H](C)CN | 10 ± 9 | -255 ± 9
C#CC(=C)CS.PC1C=N1 | P[C@H]1[C@@H]2C=C=C(CS)CN12 | 91 ± 3 | -113 ± 3
CC/C=C/C1=COO1.N#CC1=CS1 | CC[C@H]1C=C2OO[C@H]2[C@@H]2S[C@@]21C#N | 14 ± 4 | -296 ± 4
C#CC(=C=O)N1OO1.CC1=COC(O)=N1 | CC1=N[C@]2(O)O[C@H]1C=C2C(=C=O)N1OO1 | 83 ± 4 | -105 ± 4
C=C1CC1Br.S=C1C=CC1 | Br[C@H]1C[C@@]12C[C@H]1C=C(C1)S2 | 107 ± 3 | -25 ± 3
C/C(N)=C(/C)Cl.S=C1C=CC1 | C[C@]1(Cl)SC2=C[C@H](C2)[C@]1(C)N | 154 ± 3 | 57 ± 3
C1=C2CN2CC1.C=NC1=CC1 | C1CN2C[C@]23[C@H]1CN=C1C[C@@H]13 | 29 ± 3 | -342 ± 3